Easiest reactions found, calculated (gas phase, electronic energies; products apart)

{"reactant": "CNC1[BH2-][NH+](OC)C1", "reactions_kj_mol": [{"product": "BN/C=C/NC.CO", "reaction_energy": -177, "barrier": 172, "error": 3, "type": "loss of methanol"}, {"product": "BNOC.C=CNC", "reaction_energy": -20, "barrier": 175, "error": 2, "type": "retro-[2+2] cycloaddition"}, {"product": "BN(CCNC)OC", "reaction_energy": -88, "barrier": 293, "error": 2}]}

{"reactant": "COC1CCOC(Cl)=C1Cl", "reactions_kj_mol": [{"product": "C=O.ClC1=CCCOC1Cl", "reaction_energy": 35, "barrier": 221, "error": 3, "type": "loss of formaldehyde"}, {"product": "CO[C@@H]1CC[C@@]1(Cl)C(=O)Cl", "reaction_energy": -21, "barrier": 261, "error": 9, "type": "[1,3] shift of a group"}, {"product": "C=C[C@@H](OC)[C@@H](Cl)C(=O)Cl", "reaction_energy": -4, "barrier": 279, "error": 3}, {"product": "C=C[C@@H](OC)[C@H](Cl)C(=O)Cl", "reaction_energy": -9, "barrier": 285, "error": 3}, {"product": "CO.ClC1=C(Cl)OCC=C1", "reaction_energy": 83, "barrier": 288, "error": 3, "type": "loss of methanol"}, {"product": "C=COC(Cl)/C(Cl)=C/OC", "reaction_energy": 82, "barrier": 373, "error": 3}, {"product": "COC1COC(Cl)=C(Cl)C1", "reaction_energy": 2, "barrier": 433, "error": 3}]}